Calculated reactions, lowest barriers found (gas phase, no zero-point energy; products apart; closed-shell steps only; from a machine-learned potential)

Reactions of C#COC(=O)C1(COC)CC1

| product | barrier (kJ/mol) | reaction energy (kJ/mol) | kind |
|---|---|---|---|
| C#COC(=O)C(=C)CCOC | 256 ± 2 | -20 ± 2 |  |
| O=C1O[C@H]2CCO[C@H]2C12CC2 | 264 ± 9 | -287 ± 2 |  |
| COCC(=C=O)CCC=C=O | 297 ± 9 | -105 ± 2 |  |
| C#COC(=O)/C(=C\OC)CC | 317 ± 9 | -31 ± 2 |  |
| CO/C=C1\CC2(CC2)C(=O)O1 | 356 ± 2 | -190 ± 2 |  |
| C.C#COC(=O)C1(C=O)CC1 | 379 ± 9 | -11 ± 2 | loss of methane |